Computed reactions and their energies (electronic energies, gas phase; reactants and products apart; closed-shell steps only; machine-learned potential)

reactant: CC(=O)OC1C=CCC1.O
product: CC(=O)O.OC1C=CCC1
reaction energy: 13 ± 2 kJ/mol

reactant: CC(=O)OC1C=CCC1.O
product: CC(=O)O[C@@H]1CC[C@@H](O)C1
reaction energy: -53 ± 2 kJ/mol

reactant: CC(=O)OC1C=CCC1.O
product: CC(=O)O[C@@H]1CCC[C@H]1O
reaction energy: -61 ± 2 kJ/mol

reactant: O.SC1C=CCC1
product: O[C@@H]1CC[C@@H](S)C1
reaction energy: -41 ± 2 kJ/mol

reactant: O.SC1C=CCC1
product: O[C@@H]1CC[C@H](S)C1
reaction energy: -50 ± 2 kJ/mol

reactant: O.SC1C=CCC1
product: O[C@@H]1CCC[C@H]1S
reaction energy: -52 ± 2 kJ/mol

reactant: C#CC[C]O
product: C=C=C.[C-]#[O+]
reaction energy: -212 ± 1 kJ/mol

reactant: O[C]COc1ccccc1
product: C=C=O.Oc1ccccc1
reaction energy: -162 ± 2 kJ/mol

reactant: O[C]COc1ccccc1
product: C=C=O.O=C1C=CC=CC1
reaction energy: -84 ± 2 kJ/mol

reactant: O[C]COc1ccccc1
product: O[C]COC1=CC=C=CC1
reaction energy: 316 ± 2 kJ/mol